Computed reactant, transition state and product (electronic energies, gas phase; machine-learned potential, ±2 kJ/mol)

C=N[C@H]1[C@H](C)[C@H]1CF → C/N=C\C(C)/C=C/F

18
reactant, positions in Å
C 0.72 0.63 2.27
N 1.33 -0.07 1.41
C 0.59 -0.70 0.36
C -0.80 -0.33 -0.09
C -1.76 -1.41 -0.51
C 0.39 0.01 -0.96
C 0.77 1.44 -1.12
F 2.10 1.54 -1.51
H -0.36 0.78 2.27
H 1.30 1.10 3.06
H 0.86 -1.74 0.26
H -1.25 0.52 0.40
H -2.30 -1.81 0.35
H -1.22 -2.23 -0.98
H -2.49 -1.03 -1.23
H 0.53 -0.60 -1.85
H 0.65 1.99 -0.19
H 0.17 1.92 -1.90

18
transition state, 149 kJ/mol above the reactant
C 0.79 1.08 1.73
N 1.12 -0.21 1.54
C 0.41 -0.91 0.68
C -0.79 -0.48 -0.11
C -1.64 -1.61 -0.66
C 0.25 0.08 -1.01
C 0.65 1.42 -0.88
F 1.72 1.78 -1.65
H -0.25 1.41 1.72
H 1.43 1.63 2.42
H 0.78 -1.90 0.45
H -1.39 0.29 0.38
H -2.21 -2.09 0.13
H -1.00 -2.36 -1.12
H -2.32 -1.24 -1.42
H 0.77 -0.58 -1.69
H 1.00 1.52 0.41
H -0.10 2.20 -0.87

18
product, -27 kJ/mol relative to the reactant
C 0.67 0.98 2.07
N 0.95 -0.43 1.87
C 0.43 -1.01 0.86
C -0.47 -0.41 -0.20
C -1.44 -1.46 -0.72
C 0.38 0.14 -1.31
C 0.38 1.42 -1.64
F 1.14 1.90 -2.64
H -0.40 1.17 2.19
H 1.17 1.31 2.98
H 0.67 -2.06 0.72
H -1.04 0.42 0.24
H -2.04 -1.87 0.09
H -0.90 -2.28 -1.19
H -2.11 -1.03 -1.47
H 1.02 -0.54 -1.86
H 1.03 1.58 1.24
H -0.21 2.20 -1.16

Changing bonds at start, saddle and product (Å; atoms numbered as listed): C3-C6 1.51, 1.96, 2.46; C7-H17 1.09, 1.34, 2.95; C1-H17 2.81, 1.40, 1.09